Easiest reactions found, calculated (gas phase, electronic energies; products apart; machine-learned potential)

# CC1CC(=C=C(O)F)S1
1. CC(S)CC#CC(=O)F; barrier 113 ± 3 kJ/mol; reaction energy -76 ± 3 kJ/mol
2. CC1CC(=C=C=O)S1.F; barrier 171 ± 3 kJ/mol; reaction energy -12 ± 3 kJ/mol
3. C=CC.OC(F)=C=C=S; barrier 235 ± 9 kJ/mol; reaction energy 75 ± 3 kJ/mol
4. CC(C)SC#CC(=O)F; barrier 238 ± 3 kJ/mol; reaction energy -79 ± 3 kJ/mol
5. C=CCC(S)=C=C(O)F; barrier 239 ± 9 kJ/mol; reaction energy 32 ± 3 kJ/mol